Isomers by computed energy, eV (electronic energies, gas phase; best shapes found; ±0.02 eV)

isomer,energy
C=N[C@H]1COB(O)[C@@]1(C)CC,0.00
C=C(CC)B(O)OC/C=N/C,0.59
C=NCCOB(O)C(=C)CC,0.77

---

isomer,energy
C/C(O)=C(\C)CC=C=C(O)Cl,0.00
C[C@@H]1OC([C@H](O)Cl)=C2C[C@@]21C,0.55
C[C@H](O)[C@@]1(C)CC1=C=C(O)Cl,0.73

---

isomer,energy
ClC1=CC(Cl)CC1,0.00
ClC1(Cl)C=CCC1,0.12
Cl[C@H]1[C@H]2CC[C@@]12Cl,1.36

---

isomer,energy
FC1=CCC(Cl)C1=S,0.00
FC1=CCC(Cl)=C1S,0.05
FC1=C(S)C(Cl)C=C1,0.19
FC(=C=S)/C=C\CCl,1.35